Lowest calculated barriers found (electronic energies, gas phase; reactants and products apart; closed-shell steps only; machine-learned potential)

Reactions of BNOC(=O)NC

| product | barrier (kcal/mol) | reaction energy (kcal/mol) |
|---|---|---|
| B=N.CNC(=O)O | 50 ± 1 | -24 ± 1 |
| BNO/C(O)=N\C | 54 ± 1 | 23 ± 1 |
| BNO.CN=C=O | 57 ± 1 | 25 ± 1 |

Reactions of CN1[C]C=NC1.[O-]C1=P2=[NH+]C12

| product | barrier (kcal/mol) | reaction energy (kcal/mol) |
|---|---|---|
| CN1CN=C[C@@H]1N1[C@H]2C(=O)P21 | 1 ± 1 | -47 ± 1 |
| CN1CN=C[C@@H]1[C@]12NP1C2=O | 17 ± 1 | -49 ± 1 |

Reactions of CN1ON=C1O

| product | barrier (kcal/mol) | reaction energy (kcal/mol) |
|---|---|---|
| C/N=C(\O)N=O | 24 ± 2 | -24 ± 1 |
| C/N=C(/O)N=O | 30 ± 2 | -24 ± 2 |
| CN1ONC1=O | 60 ± 1 | -12 ± 1 |
| CNON=C=O | 63 ± 1 | -4 ± 1 |

Reactions of ClC1COCS1

| product | barrier (kcal/mol) | reaction energy (kcal/mol) |
|---|---|---|
| C1=CSCO1.Cl | 51 ± 1 | 15 ± 1 |
| C=[O+]CC([S-])Cl | 72 ± 2 | 70 ± 2 |
| C=O.ClC1CS1 | 78 ± 1 | 27 ± 1 |
| C=C(Cl)SCO | 84 ± 1 | 9 ± 1 |
| CSC(Cl)C=O | 84 ± 2 | 0 ± 1 |